Computed reactions and their energies (gas phase, no zero-point energy; products apart; closed-shell steps only; from a machine-learned potential, ±2 kJ/mol)

{
  "reactant": "C=C(C)OC(=O)C/C(C)=C\\C",
  "reactions_kj_mol": [
    {
      "product": "C/C=C(/C)CC(=O)O.C=C=C",
      "reaction_energy": 119
    },
    {
      "product": "C=C(C)OC=O.C=CC(=C)C",
      "reaction_energy": 114
    },
    {
      "product": "C=C(C)O[C@@H]1C=C(C)[C@H](C)O1",
      "reaction_energy": 42
    }
  ]
}

* * *

{
  "reactant": "C=C(C)C(N)/C=C(/C)OC",
  "reactions_kj_mol": [
    {
      "product": "CO[C@@]1(C)C[C@]2(C)[C@H]1[C@@H]2N",
      "reaction_energy": 38
    },
    {
      "product": "C#CC.COC(C)/C=C\\N",
      "reaction_energy": 145
    }
  ]
}